Isomers by computed energy, eV (gas phase, electronic energies; best shapes found; machine-learned potential, ±0.02 eV)

C[C@]1(Cl)COC[C@@H]1N < C=C(N)C(C)(Cl)CO < COCC(C)(Cl)C=N < CC(Cl)COCC=N
0.00, 0.05, 0.62, 0.68